Isomers by computed energy, kcal/mol (gas phase, no zero-point energy; best shapes found; machine-learned potential, ±0.5 kcal/mol)

CO/C(C)=C(/CO)C(C)=C=N  0
C=C(OC)C1(CO)C(C)=C1N  17
C=C(OC)/C(CO)=C(/C)[C]N  24

---

CC#C/C=C\C  0
C=CC=C=CC  3
C=C=C=CCC  14

---

CCCC1C=NN=N1  0
CCC/C=C/N=[N+]=[N-]  7
CCCC=C=NN=N  32

---

CB1CC(C)(F)C(=S)O1  0
CB(F)C1(C)COC1=S  9
CB1COC(=S)C1(C)F  46
CB1COC(S)=C(F)C1  54
C=C(F)C(=S)OCBC  68

---

CCC(=O)OC  0
COCC(C)=O  23
COC(C)C=O  27
COCCC=O  28
CO/C=C(/C)O  29
C=C(O)COC  32
CO/C=C(\C)O  34
COC1(C)CO1  41
CO[C@H]1O[C@H]1C  41

---

CC=C=NCC=O  0
CCC1=NC1C=O  1
CC=C=N/C=C/O  5
C/C=C1\N=CC1O  6
C=CC1=NC1CO  14

---

O=CCCBr  0
O/C=C\CBr  6
C=CC(O)Br  9

---

CC(=O)Oc1ccccc1  0
O=C1CC2C=CCC=C2O1  18
C=C(O)Oc1ccccc1  26
CC(=O)C1C=CC=CC1=O  26
CC(=O)OC1=C=CC=CC1  74

---

C[Si](C)(C)/N=C1\C=CCC1  0
C[Si](C)(C)/C=C/CCC#N  14
C[Si](C)(C)C/C=C\CC#N  14
C[Si](C)(C)C[C@H]1C[C@@H]1C#N  20
C[Si](C)(C)/C=C/CC=C=N  42

---

C/C=C/C(=O)Cc1ccncc1  0
C=CCC(=O)Cc1ccncc1  5
O=C(Cc1ccncc1)C1CC1  6
O=C1CC2=CCN=CC2C12CC2  23
OC(Cc1ccncc1)=C1CC1  29
O=C1CC2=C[C@H](N=CC2)[C@@H]2C[C@H]12  52